Lowest calculated barriers found (electronic energies, gas phase; relative to separate molecules; closed-shell steps only)

CCCC1(CC)CN1

| product | barrier (kcal/mol) | reaction energy (kcal/mol) |
|---|---|---|
| [CH2-]/[NH+]=C(\CC)CCC | 50.5 ± 0.7 | 22.6 ± 0.6 |
| CCC/C(CC)=N/C | 67.5 ± 0.6 | -9.9 ± 0.6 |
| CCC/C(CC)=N\C | 68.0 ± 0.6 | -10.4 ± 0.6 |
| CC/C=C(/CC)CN | 69.3 ± 0.6 | -7.3 ± 0.6 |
| C/C=C(\CN)CCC | 73.3 ± 0.6 | -7.7 ± 0.6 |
| CCCCC(=N)CC | 74.8 ± 2.1 | -16.9 ± 0.6 |

---

C=C1C/C1=N\O.FCCC1=NN(F)O1

| product | barrier (kcal/mol) | reaction energy (kcal/mol) |
|---|---|---|
| ONC1=C(CC(F)CC2=NN(F)O2)C1 | 66.0 ± 1.0 | -12.9 ± 1.0 |